Calculated reaction energies (gas phase, electronic energies; products apart; closed-shell steps only; machine-learned potential, ±0.4 kcal/mol)

From C/C=C\OCN
* C=N.CCC=O, ΔE = 9.4 kcal/mol

---

From CO/C=C\c1ccncc1
* CC(C=O)c1ccncc1, ΔE = -16.2 kcal/mol  ([1,3] shift of a group)
* CO/C=C\[C@@]12[C@H]3[C@@H]1C=N[C@H]32, ΔE = 66.5 kcal/mol

---

From C=COCCF
* C=CF.CC=O, ΔE = 5.8 kcal/mol  (loss of acetaldehyde)
* C=COC=C.F, ΔE = 11.4 kcal/mol  (loss of hydrogen fluoride)
* C=CF.C=CO, ΔE = 15.1 kcal/mol
* O=CCCCF, ΔE = -18.7 kcal/mol  ([1,3] shift of a group)
* FCC1CCO1, ΔE = 2.6 kcal/mol
* C#C.OCCF, ΔE = 32.6 kcal/mol  (loss of acetylene)
* FC1CCCO1, ΔE = -26.0 kcal/mol
* C=C.O=CCF, ΔE = 12.3 kcal/mol  (loss of ethylene)
* C=CO/C=C\F.[H][H], ΔE = 39.8 kcal/mol  (loss of hydrogen)